Lowest calculated barriers found (electronic energies, gas phase; reactants and products apart; ±0.6 kcal/mol)

reaction, barrier, reaction energy (kcal/mol)
C#[N+][O-].N#CCC(F)F -> FC(F)Cc1ncno1 | 13 | -55
C#[N+][O-].N#CCC(F)F -> N#CCC(F)F.[C-]#[N+]O | 53 | 15